Easiest reactions found, calculated (gas phase, no zero-point energy; products apart; ±0.02 eV)

reactant: CC(F)=C=C(O)S
product: CC#CC(=O)S.F
barrier: 1.11 eV
reaction energy: -0.25 eV

reactant: CC(F)=C=C(O)S
product: CC#CC(O)=S.F
barrier: 1.35 eV
reaction energy: -0.19 eV

reactant: CC(F)=C=C(O)S
product: C/C(F)=C\C(O)=S
barrier: 1.45 eV
reaction energy: -1.43 eV

reactant: CC(F)=C=C(O)S
product: C/C(F)=C\C(=O)S
barrier: 1.51 eV
reaction energy: -1.52 eV

reactant: CC(F)=C=C(O)S
product: CC(F)=C=C=S.O
barrier: 1.82 eV
reaction energy: 0.30 eV

reactant: CC(F)=C=C(O)S
product: CC(F)=C=C=O.S
barrier: 2.13 eV
reaction energy: 0.21 eV

reactant: CC(F)=C=C(O)S
product: CC(O)(F)C#CS
barrier: 2.69 eV
reaction energy: -0.24 eV